Calculated barriers for different R in [R]CC(N)(O)P(C)C (loss of ammonia) (gas phase, electronic energies; products apart; lowest routes found; from a machine-learned potential, ±0.7 kcal/mol)

R = 2-oxopropyl: CC(=O)CCC(N)(O)P(C)C → CC(=O)CCC(=O)P(C)C.N

| R | barrier (kcal/mol) | reaction energy (kcal/mol) |
|---|---|---|
| 2-oxopropyl | 41.4 | 5.3 |
| isopropenyl | 37.3 | 7.9 |
| chloromethyl | 38.2 | 6.2 |
| difluoromethyl | 40.9 | 7.4 |
| fluoro | 39.4 | 9.1 |
| H | 39.5 | 6.5 |
| cyano | 39.0 | 10.1 |
| propargyl | 38.2 | 6.3 |